Isomers by computed energy, kcal/mol (gas phase, no zero-point energy; best shapes found; machine-learned potential)

CC(=O)C(Br)=C(C)C  0.0
C=C(C)/C(Br)=C(\C)O  7.1 ± 0.6
C=C(O)C(Br)=C(C)C  11.0 ± 0.6
CC1(C)CC(O)=C1Br  14.0 ± 0.6
CC(C)C1(Br)CC1=O  26.5 ± 0.6

O=C1[C@H](F)CC[C@H]2NCN12  0.0
C=NC(=O)C(F)CCC=N  9.5 ± 0.7
O/C1=N\CN/C=C/CC1F  32.1 ± 0.7
O/C1=N\C/N=C/CCC1F  34.6 ± 0.7

NC(=O)CCl  0.0
N=C(O)CCl  12.1 ± 0.4
N=C(Cl)CO  21.2 ± 0.4
N/C(O)=C/Cl  25.9 ± 0.4

C=CC1=NC(C)C(=S)C(C)=N1  0.0
C=CC1=NC(C)(C)C(=S)C=N1  2.9 ± 0.8
C=CC(=N/C(C)=C=S)/N=C/C  28.6 ± 0.8
C=C=C1[N-]C(C)C(=S)C(C)=[NH+]1  49.5 ± 2.1